Easiest reactions found, calculated (gas phase, no zero-point energy; products apart; closed-shell steps only; machine-learned potential, ±0.6 kcal/mol)

Reactions of CC/C(=N\CBr)SCO
  C=O.CCC(=S)NCBr   ΔE 12.4 kcal/mol, Ea = 17.1 kcal/mol
  Br.C=N/C(=C\C)SCO   ΔE 26.3 kcal/mol, Ea = 44.9 kcal/mol
  CCC(=S)N(CO)CBr   ΔE -7.9 kcal/mol, Ea = 52.9 kcal/mol

Reactions of CO[C@@H]1O[C@](F)(OC)C1=O
  COC=O.CO[C]F.[C-]#[O+]   ΔE 26.7 kcal/mol, Ea = 56.4 kcal/mol
  COC(OC)C(=O)C(=O)F   ΔE -12.8 kcal/mol, Ea = 72.1 kcal/mol
  C=O.COC1OC(F)=C1O   ΔE 47.2 kcal/mol, Ea = 73.5 kcal/mol

Reactions of COC(=O)C(C)(C)SC
  C=S.COC(O)=C(C)C   ΔE 54.7 kcal/mol, Ea = 55.3 kcal/mol

Reactions of CC[C@@H](N)[C@H]1C=C(N)O1
  CCC(N)/C=C/C(N)=O   ΔE -35.6 kcal/mol, Ea = 21.2 kcal/mol
  C#CN.CCC(N)C=O   ΔE 26.5 kcal/mol, Ea = 57.5 kcal/mol
  CCC=N.NC1C=CO1   ΔE 24.9 kcal/mol, Ea = 64.2 kcal/mol
  C/C=C/N.NC1C=CO1   ΔE 27.1 kcal/mol, Ea = 70.3 kcal/mol